Loss of ethylene: 10 computed examples (electronic energies, gas phase; products apart; closed-shell steps only)

barrier, reaction energy in kcal/mol
- CCO/C(C)=C(\C)CO → C=C.CC(=O)C(C)CO: 45.2 ± 0.4, 2.3 ± 0.4
- CCN(C)C1=C(C)SCO1 → C/N=C1\OCSC1C.C=C: 49.5 ± 0.8, 11.7 ± 0.7
- C=C(Br)C(O)(CC)C(C)C → C/C(Br)=C(/O)C(C)C.C=C: 57.8 ± 0.7, 16.8 ± 0.7
- CCC=C=C(CC)C(C)C → C#CC(CC)C(C)C.C=C: 60.0 ± 0.5, 29.3 ± 0.4
- CCC/C(C)=C(\Cl)CC → C=C.C=C(C)C(Cl)CC: 60.6 ± 0.6, 26.5 ± 0.6
- CCN(C)C(=C=C=O)C(C)F → C/N=C(\C=C=O)C(C)F.C=C: 62.0 ± 0.8, 12.7 ± 0.8
- CCON(NS)C(C)Cl → C=C.CC(Cl)N(O)NS: 68.8 ± 0.6, 20.2 ± 0.6
- C=C(SC)C(O)(CC)OCC → C=C.C=C(SC)C(O)(O)CC: 70.0 ± 0.8, 17.5 ± 0.8
- CCO[C@H](O)O[C@H](C)CC → C=C.CCC(C)OC(O)O: 72.5 ± 0.4, 17.3 ± 0.4
- C=CC(N)C(=O)OC(C)=O → C=C.CC(=O)OC(=O)C=N: 80.1 ± 2.1, 23.7 ± 0.7